Loss of hydrogen fluoride, calculated reaction energy (electronic energies, gas phase; products apart; closed-shell steps only)

reaction energy in kcal/mol
CN1CCC1(C)/N=C\F>>F.[C-]#[N+]C1(C)CCN1C  14.0 ± 0.6
CCCC(S)=C=CF>>C#CC(=S)CCC.F  6.9 ± 0.6
N[C@@](F)(Cl)[C@H]1CN1>>F.N=C(Cl)C1CN1  11.0 ± 0.5
CC1=CC(F)(CS)CC1>>CC1=C/C(=C\S)CC1.F  12.3 ± 0.6
C=NCC(F)(CC)CC>>C=NC=C(CC)CC.F  12.2 ± 0.6
CC[C@@H](C(=O)OC)[C@@H](C)F>>C=CC(CC)C(=O)OC.F  17.1 ± 0.7
CCS[C@@](C)(C=O)[C@@H](C)F>>C=CC(C)(C=O)SCC.F  15.4 ± 0.7
CCCC(S)=C=CF>>C#C/C(S)=C/CC.F  8.0 ± 0.6
OC(F)C=S>>F.OC=C=S  26.2 ± 0.3
NC/C(Cl)=C\N[SiH](CF)ON>>F.[CH2-][Si]1(N/C=C(/Cl)CN)[NH2+]O1  33.0 ± 0.8